Lowest calculated barriers found (gas phase, no zero-point energy; reactants and products apart; closed-shell steps only)

C[C@@H]1COC[C@H](C)C1
1. C=C(C)CC(C)CO; reaction energy 11.6 ± 0.3 kcal/mol, Ea = 84.0 ± 0.3 kcal/mol
2. CC(C)CC(C)C=O; reaction energy 2.0 ± 0.3 kcal/mol, Ea = 92.0 ± 2.0 kcal/mol
3. C[C@@H]1CC[C@@H](CO)C1; reaction energy -0.7 ± 0.3 kcal/mol, Ea = 113.2 ± 2.0 kcal/mol
4. CC[C@@H]1C[C@@H](C)CO1; reaction energy 3.1 ± 0.3 kcal/mol, Ea = 130.7 ± 0.5 kcal/mol

C=C(CCC)OC(C)OC
1. C=COC.CCCC(C)=O; reaction energy 8.3 ± 0.4 kcal/mol, Ea = 46.9 ± 0.4 kcal/mol
2. C=C.C=C(C)OC(C)OC; reaction energy 27.4 ± 0.4 kcal/mol, Ea = 61.3 ± 0.4 kcal/mol  (loss of ethylene)
3. C=C(O)CCC.C=COC; reaction energy 19.8 ± 0.4 kcal/mol, Ea = 63.0 ± 0.4 kcal/mol
4. CC=O.CCCC(=O)CC; reaction energy -10.6 ± 0.4 kcal/mol, Ea = 78.8 ± 0.4 kcal/mol  (loss of acetaldehyde)
5. C=C=CCC.COC(C)O; reaction energy 30.3 ± 0.4 kcal/mol, Ea = 88.3 ± 0.4 kcal/mol
6. C.C=C(CCC)OC(C)=O; reaction energy -13.8 ± 0.4 kcal/mol, Ea = 93.7 ± 2.0 kcal/mol  (loss of methane)
7. C=CCCC.COC(C)=O; reaction energy -7.6 ± 0.4 kcal/mol, Ea = 94.3 ± 0.4 kcal/mol

CC1(CN)OCC1=O
1. C=C(CN)C(=O)CO; reaction energy -7.8 ± 0.6 kcal/mol, Ea = 62.4 ± 0.6 kcal/mol
2. C[C@@]1(CN)O[C@H]1C=O; reaction energy 6.0 ± 0.6 kcal/mol, Ea = 70.3 ± 0.6 kcal/mol
3. COC1(C)CNC1=O; reaction energy -8.6 ± 0.6 kcal/mol, Ea = 75.7 ± 0.6 kcal/mol

C=CN(N=C)[Si](C)(C)Br
1. C=C[N-][N+](=C)[Si](C)(C)Br; reaction energy 18.3 ± 0.6 kcal/mol, Ea = 32.6 ± 0.6 kcal/mol  ([1,2] shift of a group)
2. C#N.C/C=N/[Si](C)(C)Br; reaction energy -18.0 ± 0.6 kcal/mol, Ea = 36.6 ± 0.6 kcal/mol  (loss of hydrogen cyanide)
3. C=N/N=C/C[Si](C)(C)Br; reaction energy 3.9 ± 0.6 kcal/mol, Ea = 40.0 ± 0.6 kcal/mol  ([1,3] shift of a group)
4. C[Si](C)(Br)[N+]1=CCC[N-]1; reaction energy 3.9 ± 0.6 kcal/mol, Ea = 49.8 ± 0.6 kcal/mol  (ring closure (ring of 5))
5. C#N.C=CN[Si](C)(C)Br; reaction energy -16.8 ± 0.6 kcal/mol, Ea = 67.3 ± 0.7 kcal/mol  (loss of hydrogen cyanide)
6. C#C.C/N=N/[Si](C)(C)Br; reaction energy 47.6 ± 0.6 kcal/mol, Ea = 77.3 ± 0.7 kcal/mol  (loss of acetylene)

C=C/N=C(/O)C(=C)F
1. C=CNC(=O)C(=C)F; reaction energy -16.9 ± 0.6 kcal/mol, Ea = 30.8 ± 0.6 kcal/mol  ([1,3] hydrogen shift)

C=C1OC1(C)C
1. CC1(C)CC1=O; reaction energy -4.2 ± 0.2 kcal/mol, Ea = 28.6 ± 2.0 kcal/mol  ([1,3] shift of a group)
2. C=C(C)C(=C)O; reaction energy -19.1 ± 0.2 kcal/mol, Ea = 49.3 ± 0.3 kcal/mol
3. C#CC(C)(C)O; reaction energy -0.2 ± 0.2 kcal/mol, Ea = 77.1 ± 0.2 kcal/mol

CCCC1(S)CO1
1. CCCC(=S)CO; reaction energy -16.7 ± 0.5 kcal/mol, Ea = 34.0 ± 0.5 kcal/mol
2. CCCC(S)C=O; reaction energy -21.1 ± 0.5 kcal/mol, Ea = 45.8 ± 2.1 kcal/mol
3. CCCC(=O)CS; reaction energy -26.4 ± 0.5 kcal/mol, Ea = 50.8 ± 0.5 kcal/mol
4. CCC.S=C1CO1; reaction energy 20.0 ± 0.5 kcal/mol, Ea = 85.3 ± 0.5 kcal/mol

C[C@@H](F)[C@@H](/N=C/N)C(N)=O
1. C[C@@H](F)[C@@H](/N=C/N)C(=N)O; reaction energy 16.6 ± 0.7 kcal/mol, Ea = 51.2 ± 0.7 kcal/mol  ([1,3] hydrogen shift)
2. C[C@@H](F)[C@@H](NC=N)C(N)=O; reaction energy 0.7 ± 0.7 kcal/mol, Ea = 54.7 ± 0.7 kcal/mol  ([1,3] hydrogen shift)
3. CC(F)C(/N=C/N)=C(/N)O; reaction energy 22.8 ± 0.7 kcal/mol, Ea = 70.5 ± 0.7 kcal/mol  ([1,3] hydrogen shift)
4. CC(F)/C=N/CN.N=C=O; reaction energy 31.7 ± 0.7 kcal/mol, Ea = 80.9 ± 0.8 kcal/mol  (loss of isocyanic acid)

NC1(C(=O)F)NN1
1. N[C@@]12NN1[C@]2(O)F; reaction energy 35.4 ± 0.5 kcal/mol, Ea = 64.8 ± 0.5 kcal/mol

C/C=C/C=C=S.C=C(N)PF
1. C/C=C/C=C(/S)CC(=N)PF; reaction energy -25.3 ± 0.8 kcal/mol, Ea = 13.8 ± 0.8 kcal/mol  (addition)
2. C[C@@H]1C=CC(=S)[C@](N)(PF)C1; reaction energy -47.0 ± 0.8 kcal/mol, Ea = 18.3 ± 0.8 kcal/mol  ([4+2] cycloaddition)
3. C/C=C/C=C/SC/C(N)=P\F; reaction energy -28.5 ± 0.8 kcal/mol, Ea = 19.5 ± 0.8 kcal/mol  (addition)
4. C[C@@H]1C=CC(=S)C[C@]1(N)PF; reaction energy -46.4 ± 0.8 kcal/mol, Ea = 20.3 ± 0.8 kcal/mol  ([4+2] cycloaddition)
5. C[C@@H]1C=CC(=S)[C@@](N)(PF)C1; reaction energy -46.4 ± 0.8 kcal/mol, Ea = 23.6 ± 0.8 kcal/mol  ([4+2] cycloaddition)
6. CCC(C=C=S)CC(=N)PF; reaction energy -20.1 ± 0.8 kcal/mol, Ea = 42.0 ± 0.8 kcal/mol  (addition)

CCC(CCO)=C(C)C
1. C=C(CC)C(C)C.C=O; reaction energy 21.1 ± 0.4 kcal/mol, Ea = 46.4 ± 0.4 kcal/mol  (loss of formaldehyde)
2. CCC1(C(C)C)CCO1; reaction energy 6.7 ± 0.4 kcal/mol, Ea = 70.1 ± 0.4 kcal/mol
3. C=O.CCC(C)=C(C)C; reaction energy 19.9 ± 0.4 kcal/mol, Ea = 92.0 ± 0.4 kcal/mol  (loss of formaldehyde)

O=C(F)C1=CCOCN1
1. C=CC(=N)C(=O)F.C=O; reaction energy 30.5 ± 0.7 kcal/mol, Ea = 43.5 ± 0.7 kcal/mol  (retro-[4+2] cycloaddition)
2. F.O=C1C2=CCOCN12; reaction energy 64.0 ± 0.6 kcal/mol, Ea = 64.7 ± 0.6 kcal/mol  (loss of hydrogen fluoride)
3. C=N/C(=C\CO)C(=O)F; reaction energy 14.9 ± 0.6 kcal/mol, Ea = 66.9 ± 0.7 kcal/mol
4. O[C@@]1(F)C2=NCOC[C@H]21; reaction energy 59.4 ± 0.6 kcal/mol, Ea = 68.6 ± 0.6 kcal/mol